Substituent effects on [R]C=O with nitrone (addition), computed (gas phase, no zero-point energy; relative to separate molecules; lowest routes found; from a machine-learned potential, ±3 kJ/mol)

R = mercapto: C=[N+](C)[O-].O=CS → CN(O)CC(=O)S

barrier, kJ/mol
C=[N+](C)[O-].O=Cc1cccs1 → CN(O)CC(=O)c1cccs1: 142
C=[N+](C)[O-].O=CCc1ccccc1 → CN(O)CC(=O)Cc1ccccc1: 135
C=CCC=O.C=[N+](C)[O-] → C=CCC(=O)CN(C)O: 142
C=CC=O.C=[N+](C)[O-] → C=CC(=O)CN(C)O: 148
C=[N+](C)[O-].O=CCCl → CN(O)CC(=O)CCl: 140
C=[N+](C)[O-].O=CS → CN(O)CC(=O)S: 121